Calculated reactions, lowest barriers found (electronic energies, gas phase; reactants and products apart)

reaction, reaction energy, barrier (kcal/mol)
COC(=O)/C=C/NC(C)=O.c1c[nH]cn1>>C1=NC=NC1.COC(=O)/C=C/N=C(/C)O  +31.1 ± 1.1  40.8 ± 1.1
COC(=O)/C=C/OC(C)=O.c1c[nH]cn1>>COC(O)(/C=C/OC(C)=O)n1ccnc1  +5.3 ± 1.1  49.8 ± 1.1
C#C/C=C/C(=O)OC.c1c[nH]cn1>>COC(=O)[C@H]1C=C=C[C@H]2NC=CN21  +25.3 ± 0.9  42.1 ± 0.9
C#C/C=C/C(=O)OC.c1c[nH]cn1>>COC(=O)CC=C=Cc1ncc[nH]1  -31.7 ± 0.9  47.0 ± 0.9
C#C/C=C/C(=O)OC.c1c[nH]cn1>>C#CC[C@H](C(=O)OC)[C@@H]1C=NC=N1  -4.8 ± 0.9  49.5 ± 0.9
C=CC(=C)C.COC(=O)/C=C\C#N>>COC(=O)[C@H]1CC=C(C)C[C@H]1C#N  -46.5 ± 0.9  18.4 ± 0.9
C=CC(=C)C.COC(=O)/C=C/B(O)O>>C=C=C(C)CC(CC(=O)OC)B(O)O  -9.5 ± 1.0  35.8 ± 1.0
C=CC(=C)C.COC(=O)/C=C/B(O)O>>C=C(C)C(C)OC(=C=CB(O)O)OC  +28.0 ± 1.0  61.1 ± 1.0
C=CC(=C)C.C=CC/C=C\C(=O)OC>>C=C(C)C(C)C/C=C/C=C\C(=O)OC  -27.0 ± 0.6  34.4 ± 0.6
C=CC(=C)C.COC(=O)/C=C/OC(F)(F)F>>COC(=O)[C@H]1CC=C(C)C[C@@H]1OC(F)(F)F  -45.5 ± 1.1  19.2 ± 1.1
C=CC(=C)C.COC(=O)/C=C/OC(F)(F)F>>C=C(C)[C@H]1COC(OC)=C[C@H]1OC(F)(F)F  -7.4 ± 1.1  35.6 ± 1.1
C=CC(=C)C.COC(=O)/C=C/OC(F)(F)F>>COC1(/C=C/OC(F)(F)F)CC(C)=CCO1  -5.2 ± 1.1  40.4 ± 1.1
C=CC(=C)C.COC(=O)/C=C/OC(F)(F)F>>C=CC(=C)CC(/C=C(\O)OC)OC(F)(F)F  +3.8 ± 1.1  61.2 ± 1.1
C=CC(=C)C.COC(=O)/C=C/C(C)=O>>COC(=O)[C@H]1CC=C(C)C[C@@H]1C(C)=O  -44.9 ± 0.6  15.2 ± 0.6
C=CC(=C)C.COC(=O)/C=C/C(C)=O>>C=C[C@]1(C)COC(OC)=C[C@H]1C(C)=O  -2.5 ± 0.6  40.0 ± 0.6